Computed reactions and their energies (gas phase, no zero-point energy; products apart; closed-shell steps only; machine-learned potential, ±0.6 kcal/mol)

Reactions of CCC(Cl)(CN)NS

| product | reaction energy (kcal/mol) | kind |
|---|---|---|
| CC/C(CN)=[NH+]\[S-].Cl | 17.6 | loss of hydrogen chloride |
| CC/C(CN)=N\S.Cl | 16.2 | loss of hydrogen chloride |
| C/C=C(\CN)NS.Cl | 22.9 | loss of hydrogen chloride |

Reactions of CCC(F)=C=CCN

| product | reaction energy (kcal/mol) | kind |
|---|---|---|
| C#CC(F)CC.C=N | 24.6 |  |
| CCC#C/C=C\N.F | -0.4 | loss of hydrogen fluoride |
| C=C.NCCC#CF | 43.8 | loss of ethylene |
| CCC1=C(F)C1CN | 22.8 |  |
| C=C=C(F)CC.C=N | 23.9 |  |

Reactions of C/C(O)=N/C(C)(C)S

| product | reaction energy (kcal/mol) | kind |
|---|---|---|
| CC(=O)N=C(C)C.S | 10.8 | loss of hydrogen sulfide |
| CC(=O)NC(C)(C)S | -11.9 |  |
| C.CC(=O)/N=C(\C)S | 9.9 | loss of methane |
| C.CC(=O)/N=C(/C)S | 8.3 | loss of methane |
| C=C(O)NC(C)(C)S | 14.7 | [1,3] hydrogen shift |

Reactions of CC(=S)C(C)(C)F

| product | reaction energy (kcal/mol) | kind |
|---|---|---|
| CC1(C)SC1(C)F | 1.4 |  |
| C=C(C)C(C)=S.F | 13.8 | loss of hydrogen fluoride |
| C=C(S)C(C)(C)F | 4.6 | [1,3] hydrogen shift |
| CS/C(C)=C(\C)F | 6.5 | [1,3] shift of a group |
| CC(=S)C(C)CF | 5.6 |  |

Reactions of CN(C)C1(C)SC1(C)C

| product | reaction energy (kcal/mol) | kind |
|---|---|---|
| C=C(N(C)C)C(C)(C)S | 6.8 |  |
| CC(=S)C(C)(C)N(C)C | 6.2 |  |
| CN(C)[C@]1(C)C[C@@]1(C)S | 12.0 |  |

Reactions of CSC(C)(ON)C(C)C

| product | reaction energy (kcal/mol) | kind |
|---|---|---|
| C=C(SC)C(C)C.NO | 19.8 |  |